Calculated reaction path (gas phase, electronic energies; ±0.4 kcal/mol)

CC(=O)C(=O)CC(=O)[O-] → C=C([O-])C(C)=O.O=C=O (dissociation)

14
reactant, positions in Å
O 1.67 -0.19 -1.19
C 0.50 -0.05 -0.87
C -0.35 1.13 -1.20
C -0.68 1.84 0.15
O -1.11 3.00 0.08
O -0.48 1.11 1.15
C -0.17 -1.15 -0.06
C 0.61 -1.71 1.10
O -1.22 -1.62 -0.45
H -1.29 0.80 -1.64
H 0.17 1.80 -1.89
H 1.61 -1.98 0.76
H 0.70 -0.92 1.84
H 0.09 -2.57 1.51

14
transition state, 16.4 kcal/mol above the reactant
O 1.77 -0.01 -0.93
C 0.51 -0.01 -0.91
C -0.38 0.95 -1.38
C -0.81 2.11 0.61
O -0.93 3.19 0.15
O -0.80 1.29 1.46
C -0.13 -1.20 -0.19
C 0.71 -1.81 0.91
O -1.22 -1.66 -0.48
H -1.42 0.68 -1.48
H -0.00 1.78 -1.95
H 1.68 -2.09 0.50
H 0.89 -1.05 1.66
H 0.19 -2.66 1.34

14
product, 10.9 kcal/mol relative to the reactant
O 1.12 0.32 -0.45
C -0.09 0.06 -0.79
C -0.97 0.82 -1.51
C 1.06 2.38 0.90
O 1.24 3.12 0.02
O 0.87 1.80 1.89
C -0.63 -1.27 -0.27
C 0.26 -1.95 0.75
O -1.68 -1.78 -0.61
H -1.96 0.46 -1.70
H -0.66 1.78 -1.90
H 1.25 -2.09 0.32
H 0.40 -1.29 1.60
H -0.19 -2.89 1.05

Bond lengths, start to saddle to product (Å; atoms in order): C3–C4 1.56, 2.34, 3.51